Partners for CC#CC1CO1: lowest calculated barriers found (electronic energies, gas phase; relative to separate molecules; closed-shell steps only; from a machine-learned potential)

| partner | products | barrier (kcal/mol) | reaction energy (kcal/mol) |
|---|---|---|---|
| nitrone | CC1=C(C2CO2)ON(C)C1 | 13.6 ± 0.7 | -45.7 ± 0.7 |
| hydrogen cyanide | C=C=C(C=N)C1CO1 | 31.6 ± 0.6 | -11.3 ± 0.6 |
| isoprene | CC1=CCC(C2CO2)=C(C)C1 | 25.5 ± 0.4 | -58.2 ± 0.4 |
| 2-methoxybutadiene | COC1=CCC(C)=C(C2CO2)C1 | 27.1 ± 0.5 | -57.9 ± 0.5 |
| silane | C/C([SiH3])=C/C1CO1 | 47.0 ± 0.5 | -42.3 ± 0.5 |
| dimethylborane | C/C=C(/B(C)C)C1CO1 | 2.4 ± 0.6 | -47.7 ± 0.6 |
| ethanol | CCO/C(C)=C/C1CO1 | 44.9 ± 0.4 | -32.8 ± 0.4 |
| hydrogen chloride | CC(Cl)=C=CCO | 18.1 ± 0.5 | -28.2 ± 0.5 |
| aniline | C/C(=C\[C@H]1CO1)[C@@H]1C=CC=CC1=N | 42.8 ± 0.9 | -7.7 ± 0.9 |
| hydrazine | CC#CC(CO)NN | 46.0 ± 0.6 | -33.6 ± 0.6 |
| furan | CC(=C=C1CO1)C1CC=CO1 | 39.7 ± 0.4 | 2.1 ± 0.4 |
| pyrrole | CC(=C=C1CO1)C1CC=CN1 | 44.9 ± 0.8 | 9.6 ± 0.8 |
| 1,3-butadiene | CC1=C(C2CO2)CC=CC1 | 24.5 ± 0.4 | -57.7 ± 0.4 |
| ozone | CC1=C(C2CO2)OOO1 | 7.7 ± 0.4 | -64.5 ± 0.4 |
| hydrogen sulfide | CC(S)=C=CCO | 31.4 ± 0.5 | -32.2 ± 0.5 |
| phenol | CC1=C([C@H]2CO2)[C@@]2(O)C=C[C@@H]1C=C2 | 37.8 ± 0.6 | -4.8 ± 0.5 |